Lowest calculated barriers found (gas phase, electronic energies; relative to separate molecules; products apart, ions in contact; closed-shell steps only)

O=C=C(CO)C(=O)Cl
  O=C1OC(Cl)=C1CO   barrier 28.1 ± 0.6 kcal/mol; energy change 27.7 ± 0.6 kcal/mol  (ring closure (ring of 4))
  C=O.O=C=C=C(O)Cl   barrier 43.8 ± 0.6 kcal/mol; energy change 48.4 ± 0.6 kcal/mol  (loss of formaldehyde)
  C=C(C(=O)O)C(=O)Cl   barrier 45.0 ± 0.6 kcal/mol; energy change -14.2 ± 0.6 kcal/mol  ([1,3] shift of a group)
  Cl.O=C=C1COC1=O   barrier 46.1 ± 0.6 kcal/mol; energy change 21.2 ± 0.6 kcal/mol  (loss of hydrogen chloride)
  C=O.O=C(Cl)C#CO   barrier 60.1 ± 0.6 kcal/mol; energy change 59.6 ± 0.6 kcal/mol  (loss of formaldehyde)
  O=C(Cl)C1COC1=O   barrier 71.6 ± 0.6 kcal/mol; energy change -6.0 ± 0.6 kcal/mol
  O=C=C1COC1(O)Cl   barrier 72.4 ± 0.6 kcal/mol; energy change 31.8 ± 0.6 kcal/mol
CC(C#CN)/C(P)=C(\Br)CN
  CC=C=CN.NCC(Br)=C=P   barrier 53.3 ± 0.8 kcal/mol; energy change 28.9 ± 0.8 kcal/mol
C/N=C1\CC(=N)/C(=N/C)C1
  C/N=C(/C[C]NC)CC#N   barrier 54.3 ± 0.7 kcal/mol; energy change 35.8 ± 0.7 kcal/mol
C#COC(C)Cl.CC(=N)C(C)C
  C=C(NC(=C)C(C)C)OC(C)Cl   barrier 34.1 ± 0.8 kcal/mol; energy change -44.7 ± 0.8 kcal/mol  (addition)
  CC(C)=C(C)N/C=C/OC(C)Cl   barrier 36.3 ± 0.8 kcal/mol; energy change -37.9 ± 0.8 kcal/mol  (addition)
CC(O)(COOCl)NN
  C=O.CC(=O)NN.OCl   barrier 27.8 ± 2.1 kcal/mol; energy change -43.7 ± 0.6 kcal/mol
OC1(Cl)CCNCN1
  Cl.O=C1CCNCN1   barrier 6.0 ± 0.6 kcal/mol; energy change -2.6 ± 0.6 kcal/mol  (loss of hydrogen chloride)
  NCNCCC(=O)Cl   barrier 37.0 ± 0.6 kcal/mol; energy change 5.0 ± 0.6 kcal/mol
  ClC1=NCNCC1.O   barrier 60.7 ± 0.6 kcal/mol; energy change 12.6 ± 0.6 kcal/mol  (loss of water)
  OC1(CCl)CNCN1   barrier 61.1 ± 0.6 kcal/mol; energy change 7.1 ± 0.6 kcal/mol
  OC1=NC[NH2+]CC1.[Cl-]   barrier 63.2 ± 0.6 kcal/mol; energy change 2.2 ± 0.6 kcal/mol  (loss of chloride)
  C=NCCC(N)(O)Cl   barrier 65.9 ± 0.6 kcal/mol; energy change 9.8 ± 0.6 kcal/mol
  CCNCNC(=O)Cl   barrier 81.9 ± 0.6 kcal/mol; energy change -7.5 ± 0.6 kcal/mol
CCC(=O)OO.[CH2-][S+](C)C
  C=O.CCC(=O)O.CSC   barrier 2.1 ± 0.7 kcal/mol; energy change -92.2 ± 0.7 kcal/mol  (loss of formaldehyde)
CC(N)C(=S)C1=CCC=CC1
  C[C@H](N)C(=S)C1=CC[C@H]2C[C@@H]12   barrier 67.3 ± 0.8 kcal/mol; energy change 10.2 ± 0.8 kcal/mol
  C[C@H](N)C(=S)C1=CC[C@@H]2C[C@H]12   barrier 68.3 ± 0.8 kcal/mol; energy change 10.3 ± 0.8 kcal/mol
N=CC1(F)NCO1
  C=N.N=CC(=O)F   barrier 38.0 ± 0.5 kcal/mol; energy change -2.4 ± 0.5 kcal/mol  (retro-[2+2] cycloaddition)
  C=O.N=CC(=N)F   barrier 45.7 ± 0.5 kcal/mol; energy change 6.2 ± 0.5 kcal/mol  (retro-[2+2] cycloaddition)
C=C/C(C)=C/C(C)(C)OC
  COC(C)(C)C1CC=C1C   barrier 45.2 ± 0.4 kcal/mol; energy change 7.5 ± 0.4 kcal/mol  (ring closure (ring of 4))
  C=CC(C)C=C(C)C.C=O   barrier 51.7 ± 0.4 kcal/mol; energy change 14.8 ± 0.4 kcal/mol  (loss of formaldehyde)
  C=CC(=C)C=C(C)C.CO   barrier 65.4 ± 0.4 kcal/mol; energy change 16.0 ± 0.4 kcal/mol  (loss of methanol)
NCC(N)C(=S)S
  C=N.NC=C(S)S   barrier 33.9 ± 0.5 kcal/mol; energy change 28.5 ± 0.5 kcal/mol
  NCC(N)=C(S)S   barrier 58.8 ± 0.5 kcal/mol; energy change 3.2 ± 0.5 kcal/mol  ([1,3] hydrogen shift)
C=C=N/C(C)=C(/C)C[SiH3]
  C=C([SiH3])/N=C(/C)C(=C)C   barrier 30.7 ± 0.6 kcal/mol; energy change -2.6 ± 0.6 kcal/mol  ([1,5] shift of a group)
  C=[C-]/[N+]([SiH3])=C(\C)C(=C)C   barrier 41.5 ± 0.7 kcal/mol; energy change 32.8 ± 0.6 kcal/mol  ([1,4] shift of a group)
  C=C1N=C(C)C1(C)C[SiH3]   barrier 42.0 ± 0.7 kcal/mol; energy change -2.0 ± 0.7 kcal/mol  (ring closure (ring of 4))
  C=CN1[SiH2]CC(C)=C1C   barrier 43.4 ± 0.6 kcal/mol; energy change -40.3 ± 0.6 kcal/mol
  C=C=C(C)C[SiH3].CC#N   barrier 53.6 ± 0.6 kcal/mol; energy change 9.0 ± 0.6 kcal/mol
  C=[C-][N+]1=C(C)C(C)C[SiH2]1   barrier 67.3 ± 0.7 kcal/mol; energy change 7.4 ± 0.6 kcal/mol